Addition, calculated (gas phase, no zero-point energy; relative to separate molecules; closed-shell steps only; from a machine-learned potential, ±0.8 kcal/mol)

(barrier, reaction energy; kcal/mol)
- C=C1ON2CC12.NCCN=C=O → NCC/N=C/OCC1=C2CN2O1: 98.5, 49.4
- C=C(S)S.ONc1cnnnc1Cl → O/N=C1\C(Cl)=NN=NC1CC(S)S: 41.5, -5.9
- C=C1CC1=S.CC(C)(C)F → CC(C)(F)CCC1=C(S)C1: 56.4, -17.9
- N#CC1C[SiH2]1.N=CCOCO → N=C(N/C=C/OCO)C1C[SiH2]1: 40.0, -7.1
- CC=C(O)O.FC1=CCN=N1 → CC(C(=O)O)N1NCC=C1F: 12.2, -31.2
- C=C/C=C(/C)S.N/N=C(/O)S → C=C[C@@H](C(C)=S)[C@](O)(S)NN: 20.1, -4.3